Calculated reaction energies (gas phase, electronic energies; products apart, ions in contact; ±2 kJ/mol)

reaction, reaction energy (kJ/mol)
N=NC1(ON)CN/C1=C(/F)Cl -> N#N.NOC1=C(C(F)Cl)NC1 | -218
N=NC1(ON)CN/C1=C(/F)Cl -> C=NC(=C(/F)Cl)/C(=N\N)ON | -71
N=NC1(ON)CN/C1=C(/F)Cl -> N=N[C]CN=C=C(F)Cl.NO | 184
COC(C)(Cl)N(C)C -> C=C(OC)N(C)C.Cl | 82
COC(C)(Cl)N(C)C -> C/N=C(/C)OC.CCl | 54
COC(C)(Cl)N(C)C -> C=C(Cl)OC.CNC | 125
COC(C)(Cl)N(C)C -> CN(C)C(C)(C)OCl | 149
COC(C)(Cl)N(C)C -> C/N=C(\C)[O+](C)C.[Cl-] | 207
C/C=C(/C)NC(C)F -> C/C=C(C)\N=C\C.F | 60
C/C=C(/C)NC(C)F -> C=CN/C(C)=C\C.F | 79
C/C=C(/C)NC(C)F -> C=CF.CCC(C)=N | 106
C/C=C(/C)NC(C)F -> C/C=C(/C)N.C=CF | 119